Isomers by computed energy, kcal/mol (electronic energies, gas phase; best shapes found; from a machine-learned potential, ±0.6 kcal/mol)

isomer,energy
O=C[C@@H]1C[C@@]1(O)NO,0.0
[O-]/[NH+]=C1/CC1C(O)O,17.3
ON[C@]12C[C@H]1[C@H](O)O2,18.7
[O-]/[NH+]=C1\CC1C(O)O,22.4

isomer,energy
CC(=O)N1CCC1=O,0.0
O=C1CCN=C(O)C1,1.7
C=C(O)N1CCC1=O,18.7
C/C(O)=N\CC=C=O,26.9
C/C(O)=N/CC=C=O,28.4